Computed activation energies (gas phase, electronic energies; relative to separate molecules; closed-shell steps only; machine-learned potential)

# CCC1(C)CCOC1=N
1. CCC(C)(C#N)CCO; barrier 67.8 ± 0.6 kcal/mol
2. C=CC(C)(CC)C(=N)O; barrier 85.4 ± 0.6 kcal/mol

# NC(N)=C=CO.S=C1C=NC2=CC2=N1
1. NC(=[NH2+])/C(=C\O)C12C=C1N=C([S-])C=N2; barrier -2.9 ± 1.0 kcal/mol  (addition)
2. NC(=[NH2+])/C(=C/O)C12C=C1N=C([S-])C=N2; barrier 0.3 ± 1.0 kcal/mol  (addition)
3. N=C(N)/C(=C\O)N1CC(=S)N=C2C=C21; barrier 15.6 ± 1.3 kcal/mol  (addition)

# OC12CCN1CC=NO2
1. O=C1CCN1C/C=N\O; barrier 28.2 ± 0.7 kcal/mol
2. O=C1CCNC/C=N\O1; barrier 38.5 ± 0.6 kcal/mol
3. C=CN=O.OC1=NCC1; barrier 48.2 ± 0.7 kcal/mol  (retro-[4+2] cycloaddition)
4. CCN1CC=NOC1=O; barrier 63.3 ± 0.6 kcal/mol

# CC1=COCC(N)(F)C1
1. CC1=COCC(=N)C1.F; barrier 47.1 ± 0.6 kcal/mol  (loss of hydrogen fluoride)
2. CC1=COC=C(N)C1.F; barrier 49.0 ± 0.6 kcal/mol  (loss of hydrogen fluoride)
3. CC1=COCC(N)=C1.F; barrier 49.1 ± 0.6 kcal/mol  (loss of hydrogen fluoride)
4. C=C(C)C=O.C=C(N)F; barrier 64.7 ± 0.6 kcal/mol  (retro-[4+2] cycloaddition)
5. CO/C=C(/C)CC(=N)F; barrier 107.6 ± 0.6 kcal/mol
6. CC(C)=COCC(=N)F; barrier 107.7 ± 0.6 kcal/mol

# C[C@@]1(P)CC[C@H]1S
1. CC(P)CCC=S; barrier 63.2 ± 0.5 kcal/mol
2. CCC(C)(P)C=S; barrier 67.1 ± 0.5 kcal/mol
3. C=C1CCC1S.P; barrier 71.7 ± 2.1 kcal/mol
4. CCC(S)C(C)=P; barrier 72.8 ± 0.5 kcal/mol
5. CC1(P)C=CC1.S; barrier 75.6 ± 0.5 kcal/mol  (loss of hydrogen sulfide)
6. C[C@@]1(P)C[C@H]1CS; barrier 77.9 ± 2.1 kcal/mol

# CO[C@@](C)(N)[C@@H](O)PC
1. CO.CPC(O)C(C)=N; barrier 56.0 ± 0.6 kcal/mol  (loss of methanol)